Easiest reactions found, calculated (gas phase, electronic energies; reactants and products apart; closed-shell steps only; from a machine-learned potential)

# CS.CS(=O)(=O)C1=CC(=O)OC1=O

| product | reaction energy (eV) | barrier (eV) | kind |
|---|---|---|---|
| CSC1C(=O)OC(=O)C1=S(C)(=O)O | 0.08 ± 0.04 | 0.54 ± 0.04 | addition |
| CSC1(S(C)(=O)=O)CC(=O)OC1=O | -1.21 ± 0.04 | 1.77 ± 0.10 | addition |
| CS(=O)(=O)C1(CS)CC(=O)OC1=O | -1.33 ± 0.04 | 2.17 ± 0.11 | addition |
| CS(=O)(O)=C1C(=O)OC(=O)C1CS | -0.02 ± 0.04 | 2.35 ± 0.04 | addition |
| COS(C)(=O)=C1C(=O)OC(=O)C1S | 0.48 ± 0.04 | 3.17 ± 0.04 |  |

# C=[N+]=[N-].O=C1C=C(F)C(=O)O1

| product | reaction energy (eV) | barrier (eV) | kind |
|---|---|---|---|
| O=C1OC(=O)[C@]2(F)CN=N[C@H]12 | -1.32 ± 0.03 | 0.38 ± 0.03 | [3+2] cycloaddition |
| O=C1OC(=O)[C@]2(F)N=NC[C@H]12 | -1.42 ± 0.03 | 0.43 ± 0.03 | [3+2] cycloaddition |
| O=C1OC2(C=C1F)CN=NO2 | -0.03 ± 0.03 | 0.64 ± 0.03 | [3+2] cycloaddition |
| O=C1C=C(F)C2(N=NCO2)O1 | -0.66 ± 0.03 | 0.90 ± 0.03 | [3+2] cycloaddition |
| O=C1OC2(C=C1F)N=NCO2 | -0.59 ± 0.03 | 0.99 ± 0.03 | [3+2] cycloaddition |
| C#[N+][N-][C@H]1C(=O)OC(=O)[C@@H]1F | 0.43 ± 0.03 | 1.92 ± 0.03 | addition |

# BCCC(C)S.O=C(F)N1CS1

| product | reaction energy (eV) | barrier (eV) | kind |
|---|---|---|---|
| CC(S)CCBF.O=CN1CS1 | -1.84 ± 0.04 | 0.77 ± 0.04 |  |

# C[C@H]1NO[C@](C)(C#N)S1

| product | reaction energy (eV) | barrier (eV) | kind |
|---|---|---|---|
| CC(=C=N)SC(C)N=O | 1.60 ± 0.03 | 2.45 ± 0.03 |  |
| CC(=S)NOC(C)=C=N | 1.49 ± 0.03 | 3.02 ± 0.03 |  |
| C[C@@H]1S[C@]2(C)ON1C2=N | 0.92 ± 0.03 | 3.81 ± 0.03 |  |

# C#CC1=CC(=O)OC1=O.C=CC(=C)OC

| product | reaction energy (eV) | barrier (eV) | kind |
|---|---|---|---|
| C#C[C@]12CC(OC)=CC[C@H]1C(=O)OC2=O | -1.68 ± 0.03 | 0.70 ± 0.03 | [4+2] cycloaddition |
| C#CC1=CC2(CC(OC)=CCO2)OC1=O | -0.76 ± 0.03 | 1.17 ± 0.03 | [4+2] cycloaddition |
| C#CC1(CC(=C=C)OC)CC(=O)OC1=O | -0.09 ± 0.03 | 1.67 ± 0.03 | addition |
| C#CC1=CC(=O)OC1(O)CC(=C=C)OC | 0.21 ± 0.03 | 1.74 ± 0.03 | addition |
| C#CC1=C2OC(=O)[C@H]1C[C@](C=C)(OC)O2 | 2.06 ± 0.03 | 2.14 ± 0.03 | [4+2] cycloaddition |

# C=CC(=C)OC.O=C1C=CC(=O)O1

| product | reaction energy (eV) | barrier (eV) | kind |
|---|---|---|---|
| COC1=CC[C@H]2C(=O)OC(=O)[C@H]2C1 | -1.84 ± 0.02 | 0.70 ± 0.02 | [4+2] cycloaddition |
| COC1=CCOC2(C=CC(=O)O2)C1 | -0.64 ± 0.02 | 1.07 ± 0.02 | [4+2] cycloaddition |
| C=C=C(CC1CC(=O)OC1=O)OC | -0.38 ± 0.02 | 1.57 ± 0.02 | addition |
| C=C[C@]1(OC)C[C@@H]2C=C(OC2=O)O1 | 2.12 ± 0.02 | 2.33 ± 0.02 | [4+2] cycloaddition |
| C=C(OC)C1COC(=O)C=CC1=O | -0.24 ± 0.02 | 2.82 ± 0.02 |  |
| C=C[C@]1(OC)COC2=C[C@@H]1C(=O)O2 | 2.43 ± 0.02 | 3.02 ± 0.03 | [4+2] cycloaddition |

# NN.O=C1C=C(C(F)F)C(=O)O1

| product | reaction energy (eV) | barrier (eV) | kind |
|---|---|---|---|
| NNC(=O)/C(=C\C(=O)O)C(F)F | -0.88 ± 0.04 | 0.63 ± 0.04 |  |
| NNC(=O)OC(=O)/C=C/C(F)F | -0.68 ± 0.04 | 2.21 ± 0.04 |  |

# Nc1ccccc1.O=C1C=C(CF)C(=O)O1

| product | reaction energy (eV) | barrier (eV) | kind |
|---|---|---|---|
| N=C1C=CC=C[C@H]1[C@@]1(CF)CC(=O)OC1=O | 0.14 ± 0.05 | 1.38 ± 0.05 | addition |
| O=C1C=C(CF)C(O)(Nc2ccccc2)O1 | -0.19 ± 0.05 | 1.54 ± 0.05 | addition |
| O=C1CC(CF)(Nc2ccccc2)C(=O)O1 | -0.61 ± 0.05 | 1.70 ± 0.05 | addition |

# CP(C)C1=CC(=O)OC1=O.F

| product | reaction energy (eV) | barrier (eV) | kind |
|---|---|---|---|
| CP(C)C1=CC(O)(F)OC1=O | -0.05 ± 0.03 | 1.67 ± 0.03 | addition |
| CP(C)C1=CC(=O)OC1(O)F | -0.07 ± 0.03 | 1.71 ± 0.03 | addition |
| CP(C)C1(F)CC(=O)OC1=O | -0.19 ± 0.03 | 2.33 ± 0.03 | addition |
| CP(C)[C@H]1C(=O)OC(=O)[C@@H]1F | -0.17 ± 0.03 | 2.39 ± 0.03 | addition |

# O=C1C=CC(=O)O1.S

| product | reaction energy (eV) | barrier (eV) | kind |
|---|---|---|---|
| O=C1C=CC(O)(S)O1 | -0.05 ± 0.02 | 1.58 ± 0.02 | addition |
| O=C(O)/C=C\C(=O)S | -0.06 ± 0.02 | 1.88 ± 0.02 |  |
| O=C1CC(S)C(=O)O1 | -0.78 ± 0.02 | 2.26 ± 0.03 | addition |
| O=C1OC(O)=CC1S | 0.10 ± 0.02 | 2.49 ± 0.03 | addition |

# CCC1(C)SSC(=S)C1=O

| product | reaction energy (eV) | barrier (eV) | kind |
|---|---|---|---|
| C=C.Cc1ssc(=S)c1O | 0.66 ± 0.03 | 2.17 ± 0.03 | loss of ethylene |
| C/C=C(\C)SSC(=S)C=O | 0.82 ± 0.03 | 3.24 ± 0.03 |  |
| CC1(C)CSSC(=S)C1=O | 0.04 ± 0.03 | 3.29 ± 0.03 |  |
| CCC1CSSC(=S)C1=O | 0.17 ± 0.03 | 3.42 ± 0.03 |  |

# C=C/C=C/OC.O=C1C=C(S)C(=O)O1

| product | reaction energy (eV) | barrier (eV) | kind |
|---|---|---|---|
| CO/C=C/[C@H](C)[C@H]1C(=O)OC(=O)C1=S | -0.69 ± 0.04 | 0.66 ± 0.04 | addition |
| C/C=C\C(OC)SC1=CC(=O)OC1=O | -0.73 ± 0.04 | 0.82 ± 0.04 | addition |
| CO/C=C/[C@H](C)[C@@H]1C(=O)OC(=O)C1=S | -0.63 ± 0.04 | 1.00 ± 0.04 | addition |
| C/C=C/C(OC)C1=C(S)C(=O)OC1=O | -1.01 ± 0.04 | 2.82 ± 0.04 | addition |